Easiest reactions found, calculated (gas phase, electronic energies; products apart; closed-shell steps only; from a machine-learned potential, ±0.5 kcal/mol)

Start: C=C(C)O/C=C(\CCC)OC

| product | barrier (kcal/mol) | reaction energy (kcal/mol) |
|---|---|---|
| C=C=C.CCCC(C=O)OC | 67 | 28 |
| C=CC.CC/C=C(/C=O)OC | 71 | 10 |